Calculated reactions, lowest barriers found (electronic energies, gas phase; relative to separate molecules; from a machine-learned potential, ±3 kJ/mol)

Reactant: C=NC(=C)F.C[C@H]1[C@@H](O)[C@@H]1Cl
Product: C=C(F)NC[C@H](C)[C@@H](Cl)C=O
Barrier: 143 kJ/mol
Reaction energy: -171 kJ/mol

Reactant: C=NC(=C)F.C[C@H]1[C@@H](O)[C@@H]1Cl
Product: C=C(F)NCO[C@@H]1[C@H](C)[C@H]1Cl
Barrier: 172 kJ/mol
Reaction energy: -67 kJ/mol

Reactant: C=NC(=C)F.C[C@H]1[C@@H](O)[C@@H]1Cl
Product: C/C(F)=N/C[C@@]1(O)[C@H](C)[C@H]1Cl
Barrier: 263 kJ/mol
Reaction energy: -162 kJ/mol